Easiest reactions found, calculated (electronic energies, gas phase; products apart, ions in contact; closed-shell steps only)

Start: C[C@H]1OC(=S)S[C@@H]1O
- CC(C=O)OC(=S)S: activation energy 52.7 ± 0.6 kcal/mol; energy change 12.2 ± 0.6 kcal/mol
- C=CC(O)SC(=O)S: activation energy 53.1 ± 0.6 kcal/mol; energy change 8.5 ± 0.6 kcal/mol
- C/C(=C\O)OC(=S)S: activation energy 67.7 ± 2.1 kcal/mol; energy change 22.6 ± 0.6 kcal/mol
- Cc1csc(=S)o1.O: activation energy 72.1 ± 0.6 kcal/mol; energy change 6.5 ± 0.6 kcal/mol
- CC(OC=S)C(O)=S: activation energy 73.1 ± 0.6 kcal/mol; energy change 8.7 ± 0.6 kcal/mol

Start: CCCCC(C)(Cl)NC
- CCCC/C(C)=[NH+]/C.[Cl-]: activation energy 14.9 ± 0.6 kcal/mol; energy change 3.6 ± 0.6 kcal/mol
- C=C(CCCC)NC.Cl: activation energy 21.4 ± 0.6 kcal/mol; energy change 19.8 ± 0.6 kcal/mol
- CCC/C=C(\C)NC.Cl: activation energy 23.9 ± 0.6 kcal/mol; energy change 20.3 ± 0.6 kcal/mol
- C/N=C(/C)Cl.CCCC: activation energy 104.8 ± 0.6 kcal/mol; energy change 16.3 ± 0.6 kcal/mol
- C/N=C(\C)Cl.CCCC: activation energy 112.2 ± 0.6 kcal/mol; energy change 22.1 ± 0.6 kcal/mol

Start: C[C@H]1N(C)[C@H](C)C1(C)CF
- C/C=C(\C)CF.C/C=N/C: activation energy 67.5 ± 2.1 kcal/mol; energy change 12.9 ± 0.7 kcal/mol
- C/C=C(/C)CF.C/C=N\C: activation energy 72.5 ± 2.1 kcal/mol; energy change 17.4 ± 0.7 kcal/mol
- C=C(CF)C(C)N(C)CC: activation energy 103.2 ± 0.7 kcal/mol; energy change 5.8 ± 0.7 kcal/mol

Start: C=CN(N)CCC
- C/C=[N+](/N)[CH-]CC: activation energy 53.3 ± 0.5 kcal/mol; energy change 30.6 ± 0.5 kcal/mol
- C/C=N/N.C=CC: activation energy 55.5 ± 0.5 kcal/mol; energy change 11.2 ± 0.5 kcal/mol
- C/C=N\N.C=CC: activation energy 58.5 ± 0.6 kcal/mol; energy change 11.3 ± 0.5 kcal/mol
- CC1CCCN1N: activation energy 92.1 ± 0.5 kcal/mol; energy change -14.7 ± 0.5 kcal/mol

Start: C/N=C(O)/C=C\O
- CN/C(O)=C\C=O: activation energy 4.5 ± 0.5 kcal/mol; energy change -2.9 ± 0.5 kcal/mol

Start: CCC/C(=C\OC)C(C)=S
- CCC/C(COC)=C1/CS1: activation energy 64.3 ± 0.7 kcal/mol; energy change 17.1 ± 0.7 kcal/mol